Loss of ketene: 8 computed examples (electronic energies, gas phase; products apart; closed-shell steps only; machine-learned potential)

(reaction energy, barrier; kJ/mol)
- C#CO/C=C/C(C)(O)P → C#CC(C)(O)P.C=C=O: -13 ± 3, 188 ± 3
- CC(=O)OCN=C=S → C=C=O.OCN=C=S: 161 ± 2, 292 ± 2
- C/N=C(/CO)SCC=O → C/N=C(\S)CO.C=C=O: 69 ± 3, 299 ± 9
- B/C=C/CCC=O → BCC=C.C=C=O: 110 ± 2, 317 ± 2
- C=C(O)C(/C=N/OC=N)=C/N → C=C=O.N=CO/N=C/C=C\N: 80 ± 3, 320 ± 3
- CC(=O)C(=C=O)C=N → C=C=O.N=CC=C=O: 141 ± 2, 335 ± 3
- CC(=O)CN=C=S → C=C=O.C=NC=S: 200 ± 2, 356 ± 2
- C=C(O)CC(C)(CC)C(O)O → C=C=O.CCC(C)(C)C(O)O: 76 ± 2, 389 ± 2